Computed reactions, easiest found (gas phase, electronic energies; reactants and products apart; closed-shell steps only; ±0.02 eV)

Start: C=C(N)NC(C)N

| product | barrier (eV) | reaction energy (eV) | kind |
|---|---|---|---|
| CC(=N)N.CC=N | 1.74 | +0.29 |  |
| C=CN.CC(=N)N | 2.12 | +0.42 |  |
| C=C(N)[N-]C(C)[NH3+] | 2.16 | +1.93 | [1,3] hydrogen shift |
| C=C(N)/N=C/C.N | 2.21 | +0.59 | loss of ammonia |
| C/C(N)=N/C(C)N | 2.35 | -0.46 | [1,3] hydrogen shift |
| CC(=N)NC(C)N | 2.51 | -0.44 | [1,3] hydrogen shift |
| C=C(N)N.CC=N | 2.53 | +0.71 |  |


Start: CN(C#CCl)CO

| product | barrier (eV) | reaction energy (eV) | kind |
|---|---|---|---|
| C=O.CN=C=CCl | 1.61 | +0.10 | loss of formaldehyde |
| C=O.CNC#CCl | 2.12 | +0.86 | loss of formaldehyde |
| CN=C=C(Cl)CO | 2.75 | -0.83 | [1,3] shift of a group |


Start: CC[C@H](CCl)[C@@H](C)N

| product | barrier (eV) | reaction energy (eV) | kind |
|---|---|---|---|
| C=C(CC)C(C)N.Cl | 2.53 | +0.74 | loss of hydrogen chloride |
| C=CC(CC)CCl.N | 3.34 | +0.71 | loss of ammonia |


Start: CC(C)C(F)=S.ON1CCOC1

| product | barrier (eV) | reaction energy (eV) | kind |
|---|---|---|---|
| CC(C)C(F)(S)ON1CCOC1 | 1.07 | -0.65 | addition |


Start: C=C1C(=O)C1(O)C(=O)Cl

| product | barrier (eV) | reaction energy (eV) | kind |
|---|---|---|---|
| C=C1C(=O)OC(Cl)=C1O | 0.36 | -1.93 | [1,3] shift of a group |
| C=C=C(O)C(=O)C(=O)Cl | 0.69 | -0.87 |  |


Start: C[C@H](O)[C@@H]([SiH3])[C@@](F)(Cl)C=S

| product | barrier (eV) | reaction energy (eV) | kind |
|---|---|---|---|
| C/C(O)=C/[SiH3].F/C(Cl)=C/S | 2.23 | +0.77 |  |
| CC(O)/C([SiH3])=C(\F)C=S.Cl | 2.29 | +0.46 | loss of hydrogen chloride |
| CC(O)/C([SiH3])=C(/Cl)C=S.F | 2.94 | +0.43 | loss of hydrogen fluoride |
| CC=O.FC(Cl)(C=S)C[SiH3] | 3.83 | +0.52 | loss of acetaldehyde |
| C[C@H](OC=S)[C@@H]([SiH3])[C@@H](F)Cl | 3.94 | -0.31 |  |


Start: C=NC1=C=C(O)CCC1

| product | barrier (eV) | reaction energy (eV) | kind |
|---|---|---|---|
| OC1=C2CN=C2CCC1 | 0.81 | -1.12 | ring closure (ring of 4) |
| C/N=C1/CCC2C(O)=C12 | 2.94 | +0.68 |  |
| C=NC(=C=C=O)CCC | 3.48 | -0.36 |  |


Start: CC=C=C(CO)CCl

| product | barrier (eV) | reaction energy (eV) | kind |
|---|---|---|---|
| C=O.CCC#CCCl | 2.02 | +0.96 | loss of formaldehyde |
| C=C(C#CC)CO.Cl | 2.09 | +0.64 | loss of hydrogen chloride |
| C/C=C/C1(CCl)CO1 | 3.06 | -0.09 |  |
| C/C=C\C1(CCl)CO1 | 3.10 | +0.02 |  |
| CCC1=C(CCl)CO1 | 3.43 | -0.08 |  |